Computed reactions, easiest found (gas phase, no zero-point energy; products apart; closed-shell steps only)

Reactant: CNC#C[C@H](O[C@@H]1NO1)SC
Product: CNC#CC(O/C=[NH+]/[O-])SC
Barrier: 1.65 ± 0.03 eV
Reaction energy: -0.02 ± 0.03 eV


Reactant: C=N[C@H](C)[C@H](C)SC
Product: C/C=N/C.C=CSC
Barrier: 2.43 ± 0.02 eV
Reaction energy: 0.88 ± 0.02 eV

Reactant: C=N[C@H](C)[C@H](C)SC
Product: C=CC(C)SC.C=N
Barrier: 3.11 ± 0.02 eV
Reaction energy: 0.94 ± 0.02 eV

Reactant: C=N[C@H](C)[C@H](C)SC
Product: C=N/C(C)=C\C.CS
Barrier: 3.20 ± 0.09 eV
Reaction energy: 0.82 ± 0.03 eV

Reactant: C=N[C@H](C)[C@H](C)SC
Product: C[C@@H]1SCN(C)[C@@H]1C
Barrier: 3.32 ± 0.03 eV
Reaction energy: -0.47 ± 0.02 eV

Reactant: C=N[C@H](C)[C@H](C)SC
Product: C/C=N/CC.CC=S
Barrier: 3.46 ± 0.09 eV
Reaction energy: 0.74 ± 0.02 eV

Reactant: C=N[C@H](C)[C@H](C)SC
Product: CS[C@H]1CCN[C@@H]1C
Barrier: 4.04 ± 0.02 eV
Reaction energy: -0.53 ± 0.02 eV